Calculated reactions, lowest barriers found (gas phase, electronic energies; reactants and products apart; closed-shell steps only; from a machine-learned potential)

**CC(C)=N/C(C)=N/S**

| product | barrier (kcal/mol) | reaction energy (kcal/mol) |
|---|---|---|
| C=C(C)/N=C(/C)NS | 32 ± 1 | 4 ± 1 |
| C.C=C(C)N=C=NS | 85 ± 1 | 27 ± 1 |

**OC[C@@H]1NCC=C(O)[C@H]1O**

| product | barrier (kcal/mol) | reaction energy (kcal/mol) |
|---|---|---|
| O=C1CCN[C@@H](CO)[C@@H]1O | 62 ± 1 | -12 ± 1 |
| O.OCC1=CC(O)=CCN1 | 73 ± 1 | 8 ± 1 |
| C=C1NCC=C(O)C1O.O | 77 ± 1 | 10 ± 1 |
| O[C@@H]1[C@H](O)[C@@H]2CN[C@H]1CO2 | 78 ± 1 | -3 ± 1 |
| C=C[C@H](O)[C@@H](O)C(=N)CO | 82 ± 1 | 13 ± 1 |
| O/C=C(\O)CC/N=C/CO | 86 ± 1 | 16 ± 1 |
| C=O.OC1=CCNCC1O | 103 ± 1 | 22 ± 1 |

**COC(O)(Cl)OC**

| product | barrier (kcal/mol) | reaction energy (kcal/mol) |
|---|---|---|
| COC(=O)OC.Cl | 9 ± 1 | -11 ± 1 |
| CO.COC(=O)Cl | 45 ± 1 | 3 ± 1 |
| COC.O=C(O)Cl | 72 ± 1 | 3 ± 1 |
| C.C=O.O=C(O)Cl | 87 ± 1 | 7 ± 1 |

**C=C(NN)C(C)=O**

| product | barrier (kcal/mol) | reaction energy (kcal/mol) |
|---|---|---|
| C/C([O-])=C(/C)[NH+]=N | 44 ± 1 | 6 ± 1 |
| CC(=O)/C(C)=N\N | 59 ± 1 | -9 ± 1 |
| C=C([O-])/C(C)=[NH+]/N | 63 ± 1 | 23 ± 1 |
| C=C=N.CC(N)=O | 72 ± 1 | -7 ± 1 |

**O/C(S)=C(/Cl)C#CCl**

| product | barrier (kcal/mol) | reaction energy (kcal/mol) |
|---|---|---|
| O=C(S)C(Cl)=C=CCl | 33 ± 1 | -17 ± 1 |
| O.S=C=C(Cl)C#CCl | 45 ± 1 | 23 ± 1 |
| O=C=C(Cl)C#CCl.S | 53 ± 1 | 23 ± 1 |
| OC(=S)C(Cl)=C=CCl | 54 ± 1 | -14 ± 1 |

**C1CSSS1.CNC1=CN1C**

| product | barrier (kcal/mol) | reaction energy (kcal/mol) |
|---|---|---|
| CN[C@@]12SSCCS[C@@H]1N2C | 27 ± 1 | -59 ± 1 |

**C[C@@H]1C[C@]1(O)C(F)(F)CF**

| product | barrier (kcal/mol) | reaction energy (kcal/mol) |
|---|---|---|
| CCCC(=O)C(F)(F)CF | 72 ± 1 | -16 ± 1 |
| C[C@@H]1C[C@]1(O)/C(F)=C\F.F | 72 ± 1 | 24 ± 1 |
| CC(C)C(=O)C(F)(F)CF | 74 ± 1 | -16 ± 1 |
| CC1=C(C(F)(F)CF)C1.O | 85 ± 1 | 36 ± 1 |
| CC1C=C1C(F)(F)CF.O | 86 ± 1 | 40 ± 1 |
| CC1CC1=O.FCC(F)F | 111 ± 1 | 30 ± 1 |

**C=NC/C(C)=C(/C)OC**

| product | barrier (kcal/mol) | reaction energy (kcal/mol) |
|---|---|---|
| C#N.C=C(C)C(C)OC | 46 ± 1 | 0 ± 1 |
| C=C1CNCC1(C)OC | 63 ± 2 | -10 ± 1 |
| C/N=C/C(C)=C(/C)OC | 77 ± 1 | -8 ± 1 |
| C=C=C(C)CN=C.CO | 77 ± 1 | 30 ± 1 |